Calculated reactions, lowest barriers found (gas phase, no zero-point energy; reactants and products apart; closed-shell steps only; from a machine-learned potential)

product, barrier, reaction energy (kcal/mol)

C=CC=C.CC(=O)CC#N
CC1(CC#N)CC=CCO1	27.7 ± 0.7	-23.7 ± 0.7
C=CCCN=C=CC(C)=O	43.1 ± 0.7	2.2 ± 0.7
C#C[SiH2]C(=O)CF
C#C[SiH2]F.C=C=O	48.3 ± 0.5	-29.5 ± 0.5
C#C[Si@H]1O[C@@H]1CF	52.9 ± 0.5	-6.2 ± 0.5
C#C/[SiH]=C(/O)CF	60.4 ± 0.5	24.7 ± 0.5
FCC1OC=C=[SiH]1	64.6 ± 0.5	47.8 ± 0.5
C#C[SiH2]/C(O)=C\F	68.1 ± 0.5	5.1 ± 0.5
O=C(CF)[SiH]1C=C1	72.0 ± 0.5	7.7 ± 0.5
FCc1occ[siH]1	78.5 ± 0.5	-1.3 ± 0.5
C#C[C@H](O)[C@H](C)N=C
C/C=N/CC=C=CO	31.2 ± 0.6	-2.9 ± 0.6
C#CC=O.C/C=N/C	49.0 ± 0.6	16.0 ± 0.6
C=C=CO.C=CN=C	58.1 ± 0.6	24.7 ± 0.6
C/C=N/CC1=CC1O	58.5 ± 0.6	12.2 ± 0.6
N#CN.S
N=C(N)S	43.0 ± 0.3	-15.7 ± 0.3
N.N#CS	49.5 ± 0.3	-1.2 ± 0.3
[BH3-]OC(=[OH+])CS(C)(=O)=O
BOC(O)CS(C)(=O)=O	13.2 ± 0.6	-29.7 ± 0.6
[BH3-][OH+]C(=O)CS(C)(=O)=O	31.1 ± 0.6	5.8 ± 0.6
BOC(=C)O.C[SH](=O)=O	44.1 ± 0.6	5.9 ± 0.6
B.C=S(C)(=O)O.O=C=O	50.0 ± 0.6	52.3 ± 0.6
[BH3-]OC(=[OH+])CS(=C)(=O)O	60.0 ± 0.6	41.7 ± 0.6
C=COC.CC(=O)CC#N
COC(C)N=C=CC(C)=O	30.4 ± 0.7	-3.7 ± 0.7
C=C(CC#N)OC(C)OC	31.8 ± 0.7	-8.8 ± 0.7
COCCO/C(C)=C/C#N	44.8 ± 0.7	-5.3 ± 0.7
COCCN=C=CC(C)=O	45.3 ± 0.7	1.7 ± 0.7
C=C(CC#N)OCCOC	47.9 ± 0.7	0.3 ± 0.7
COC1CC(=O)CC(C)=N1	94.2 ± 0.8	-25.6 ± 0.7
C=CCC#N.COO
C=CCC(=N)OOC	49.3 ± 0.6	-11.0 ± 0.6
COOCCCC#N	52.8 ± 0.6	-20.7 ± 0.6
C=N[C@@]1(OC#N)[C@H]2C[C@H]21
O=C=NC/N=C1/[C@@H]2C[C@H]12	20.1 ± 0.6	-24.0 ± 0.6
C/N=C(/OC#N)C1C=C1	46.8 ± 0.7	-0.5 ± 0.6